Computed activation energies (gas phase, electronic energies; relative to separate molecules; closed-shell steps only)

reaction, barrier (kcal/mol)
C=NC>>C=[NH+][CH2-],72.2 ± 0.2
C=NC>>[CH]NC,82.7 ± 0.2
OC1CC=C=NO1>>C=CC#N.O=CO,1.6 ± 0.5
CC(=O)OCCCCC=[N+]=[N-]>>CC(=O)OCCCCC1N=N1,48.1 ± 2.2
CC(=O)OCCCCC=[N+]=[N-]>>CC(=O)OCCC1CC=NN1,49.2 ± 0.8
CC(=O)OCCCCC=[N+]=[N-]>>CC(=O)OCC1CCC=NN1,53.4 ± 0.8
CC(=O)OCCCCC=[N+]=[N-]>>CC(=O)OCCC/C=C/N=N,55.0 ± 0.8
C=NCC(F)F.CNC>>C=NCC(F)N(C)C.F,62.1 ± 0.7
CC1(C)[SiH2]C12CN2O>>CC(C)([SiH2]O)C1=NC1,28.7 ± 0.6
CC1(C)[SiH2]C12CN2O>>CC(C)=C1CN(O)[SiH2]1,30.1 ± 0.6
CC1(C)[SiH2]C12CN2O>>CC1(C)[SiH2]C12C=N2.O,66.7 ± 0.6
CC1(C)[SiH2]C12CN2O>>CC1(C)[SiH2]C1CN=O,67.0 ± 0.6
S=C1CONC1=S>>S=C1CON=C1S,34.5 ± 0.5
S=C1CONC1=S>>C=C([S-])C(=S)[NH+]=O,44.5 ± 2.2
S=C1CONC1=S>>C=O.N=C1SC1=S,56.9 ± 2.1
S=C1CONC1=S>>S=c1[nH]occ1S,58.6 ± 0.5
BC.C=NCc1ccc(C)cc1>>C=NCC1=CCC(C)=CC1BC,37.1 ± 0.9
BC.C=NCc1ccc(C)cc1>>C=NCC1=CC(BC)C(C)=CC1,37.5 ± 0.9
C=NCS(C)=O>>C=NCOSC,18.4 ± 0.4
C=NCS(C)=O>>C=NC.C=S=O,41.8 ± 0.4
C=NCS(C)=O>>C=N[CH-][S+](C)O,47.5 ± 0.4
C=NCS(C)=O>>C=NC[S+]([CH2-])O,51.8 ± 0.4
C=NCS(C)=O>>C[S+]1CN1C[O-],55.3 ± 0.5
C/N=C\C#N.C=CC(=C)C>>C/N=C\C1=NCC(C)=CC1,29.2 ± 0.7
C/N=C/c1ccccc1.C=CO>>CNC(CC=O)c1ccccc1,14.1 ± 0.8
C/N=C/c1ccccc1.C=CO>>C=N[C@H](c1ccccc1)[C@H](C)O,37.1 ± 0.8
C/N=C/c1ccccc1.C=CO>>C/N=C/C1(CC=O)C=CC=CC1,48.5 ± 0.8
C/N=C/c1ccccc1.C=CO>>CN=C=C1C=CC=C[C@H]1[C@@H](C)O,59.5 ± 0.8
CC(C)(O)C(Cl)=C=CCl>>CC(C)=O.ClC#CCCl,50.3 ± 0.6
CC(C)(O)C(Cl)=C=CCl>>CC1(C)OC1(Cl)/C=C\Cl,63.9 ± 0.6
CC(C)(O)C(Cl)=C=CCl>>C=C(C)O.ClC#CCCl,64.5 ± 0.6
CC(C)(O)C(Cl)=C=CCl>>CC(C)(O)C1(Cl)C=C1Cl,66.9 ± 2.1
CC(C)(O)C(Cl)=C=CCl>>C=C(C)C(Cl)=C=CCl.O,70.7 ± 0.6
CC(C)(O)C(Cl)=C=CCl>>CC(C)=O.ClC=C=CCl,76.9 ± 0.6
CC(C)(O)C(Cl)=C=CCl>>CC1(C)OC(CCl)=C1Cl,79.0 ± 0.7
CC(C)(O)C(Cl)=C=CCl>>CC1(C)OC=C(Cl)C1Cl,84.3 ± 0.6
CC(C)(O)C(Cl)=C=CCl>>C.CC(=O)C(Cl)=C=CCl,90.5 ± 0.6
[N-]=[N+]=CCCCCCl>>ClCCCCC1N=N1,47.5 ± 2.1
[N-]=[N+]=CCCCCCl>>ClCCC1CC=NN1,48.4 ± 0.6
[N-]=[N+]=CCCCCCl>>ClCC1CCC=NN1,54.0 ± 0.6
[N-]=[N+]=CCCCCCl>>N=N/C=C/CCCCl,54.3 ± 0.6
[N-]=[N+]=CCCCCCl>>N=N/C=C\CCCCl,56.0 ± 0.6